[R]CC(=NC)OC (loss of methane): calculated barriers for 28 substituents R (electronic energies, gas phase; products apart; closed-shell steps only; lowest routes found)

R = fluoro: C/N=C(/CF)OC → C.C=NC(=O)CF

| R | barrier (kcal/mol) | reaction energy (kcal/mol) |
|---|---|---|
| cyano | 66.1 ± 0.6 | -1.1 ± 0.6 |
| trifluoromethyl | 67.3 ± 0.7 | +0.7 ± 0.7 |
| 4-(trifluoromethyl)phenyl | 67.5 ± 1.1 | +0.4 ± 1.1 |
| cyanomethyl | 67.5 ± 0.7 | -0.9 ± 0.6 |
| methylsulfonyl | 67.8 ± 0.7 | +1.4 ± 0.7 |
| mercapto | 67.8 ± 0.5 | +0.8 ± 0.5 |
| nitro | 67.9 ± 0.6 | +1.3 ± 0.6 |
| chloro | 68.0 ± 0.5 | +1.4 ± 0.5 |
| cyclopropyl | 68.2 ± 0.7 | -0.7 ± 0.6 |
| tert-butyl | 68.2 ± 0.7 | -1.2 ± 0.7 |
| chloromethyl | 68.4 ± 0.6 | +0.8 ± 0.6 |
| ethyl | 68.5 ± 0.6 | -0.6 ± 0.6 |
| H | 68.8 ± 0.4 | 0.0 ± 0.4 |
| fluoro | 69.0 ± 0.5 | +1.6 ± 0.5 |
| fluoromethyl | 69.0 ± 0.6 | +0.9 ± 0.6 |
| propargyl | 69.2 ± 0.7 | +0.5 ± 0.6 |
| hydroxy | 69.4 ± 0.5 | +1.3 ± 0.5 |
| carbamoyl | 69.5 ± 0.7 | +1.4 ± 0.6 |
| ethynyl | 69.6 ± 0.6 | +0.5 ± 0.6 |
| propynyl | 69.6 ± 0.7 | +0.3 ± 0.6 |
| 4-methylphenyl | 69.7 ± 0.9 | 0.0 ± 0.9 |
| 4-fluorophenyl | 69.8 ± 0.9 | +0.2 ± 0.9 |
| 2-furyl | 70.1 ± 0.8 | +0.1 ± 0.8 |
| 2-hydroxyethyl | 70.2 ± 0.7 | -1.8 ± 0.6 |
| methoxymethyl | 70.6 ± 0.7 | 0.0 ± 0.6 |
| phenyl | 70.8 ± 0.8 | 0.0 ± 0.8 |
| dimethylamino | 71.4 ± 0.7 | +1.8 ± 0.6 |
| acetamido | 72.2 ± 0.7 | +1.4 ± 0.7 |